Isomers, calculated energies in eV (electronic energies, gas phase; best shapes found)

O=C1CCOC1(O)COc1ccccc1 < O=C(CCO)C(=O)COc1ccccc1 < C=C(OC1C=CC=CC1=O)C(=O)CCO < O=C(CCO)[C@]12COC3=C[C@H](C=C[C@H]31)O2
0.00, 0.34 ± 0.03, 1.61 ± 0.03, 2.70 ± 0.03

COCCC(=O)C(=O)CN < COCCC(=O)/C(O)=C\N < COC/C=C(\O)C(=O)CN < COC/C=C1/OC1(O)CN
0.00, 0.06 ± 0.03, 0.16 ± 0.03, 1.54 ± 0.03

N#C/C=C1\CO1 < N=C=C=CC=O < N=C=C1CC1=O < N=C=C=C1CO1 < O=C1C#CNC1
0.00, 0.42 ± 0.02, 0.88 ± 0.02, 1.59 ± 0.02, 2.38 ± 0.02

CC(C)(C)CC(=O)C(=O)CBr < CC(C)(C)CC(=O)/C(O)=C/Br < CC(C)(C)/C=C(\O)C(=O)CBr
0.00, 0.10 ± 0.03, 0.16 ± 0.03

NC(=O)CC(=O)C1(O)CCC(=O)O1 < NC(=O)CC(=O)C(=O)CCC(=O)O < NC(=O)/C=C(/O)C(=O)CCC(=O)O < N=C1CC(=O)C(O)(CCC(=O)O)O1 < N=C(O)CC(=O)C(=O)CCC(=O)O
0.00, 0.12 ± 0.04, 0.49 ± 0.04, 0.51 ± 0.04, 0.67 ± 0.04

C/C=C(C)/C=N/CC < C=C/C(C)=C/NCC < CCNC1CC=C1C
0.00, 0.24 ± 0.02, 0.80 ± 0.02

B/C=N/C(C)(CCl)C(O)O < BCN(O)C(C)(C=O)CCl < BCN1O[C@H](O)[C@]1(C)CCl
0.00, 1.62 ± 0.03, 1.87 ± 0.03

CNC(C)(F)C#N < C/N=N/C=C(/C)F < CNN=C=C(C)F
0.00, 1.50 ± 0.02, 2.30 ± 0.02

C=C/C(N)=C1\CCC(C)S1 < C/C=C(/N)C1=CCC(C)S1 < C/[C-]=C(/[NH3+])C1=CCC(C)S1
0.00, 0.13 ± 0.03, 2.95 ± 0.03

CC(C)(C)CC(=O)C1(O)CCC(=O)O1 < CC(C)(C)CC(=O)C(=O)CCC(=O)O < CC(C)(C)CC(=O)C1=CCC(O)(O)O1 < CC(C)(C)CC1(O)OC(O)=CCC1=O
0.00, 0.10 ± 0.02, 0.83 ± 0.02, 1.01 ± 0.03